Loss of isocyanic acid: 6 computed examples (gas phase, electronic energies; products apart; closed-shell steps only; ±0.8 kcal/mol)

barrier, reaction energy in kcal/mol
N#CO[C@@]12C[C@@H]1OC=C(O)O2>>N=C=O.OC1=COC2C=C2O1  52.7  24.5
CNOC(C)N=C=O>>C=CONC.N=C=O  56.1  23.4
NC(=O)C1C=CCC=C1>>C1=CCCC=C1.N=C=O  60.5  16.8
NC(=O)[C@H]1C=C[C@@H](c2ccncc2)C=C1>>C1=CCC(c2ccncc2)C=C1.N=C=O  60.6  16.7
C[Si](C)(C)[C@H]1C=C[C@H](C(N)=O)C=C1>>C[Si](C)(C)C1C=CC=CC1.N=C=O  61.9  18.5
CC(C)[C@H]1C=C[C@H](C(N)=O)C=C1>>CC(C)C1C=CCC=C1.N=C=O  84.8  16.9